Isomers by computed energy, kJ/mol (gas phase, electronic energies; best shapes found; machine-learned potential, ±3 kJ/mol)

C=C[C@H]1P[C@H]([SiH2]C)S1  0
C/C=C\SC(=P)[SiH2]C  6
C=CC=[PH]1SC1[SiH2]C  83

---

CS[C@]12CO[C@H](CS1)C2  0
CSC1(CO)C=CCS1  13
CS[C@]12CO[C@H]1CCS2  51
C=CC(SC)C(=S)CO  89
CS/C(=C/CC=S)CO  99